Lowest calculated barriers found (gas phase, electronic energies; from a machine-learned potential, ±1.1 kcal/mol)

From O=C1C=C(Oc2ccccc2)C([O-])(F)O1

| product | barrier (kcal/mol) | reaction energy (kcal/mol) | kind |
|---|---|---|---|
| O=C1OC([O-])=CC1(F)Oc1ccccc1 | 6.9 | -3.8 | [1,2] shift of a group |